Calculated reactions, lowest barriers found (gas phase, electronic energies; products apart; machine-learned potential)

Reactant: C=CC(C#N)(C=C)C(C)Cl
Product: C=C/C(C#N)=C\C.C=CCl
Barrier: 54.2 ± 0.7 kcal/mol
Reaction energy: +17.8 ± 0.7 kcal/mol

Reactant: C=CC(C#N)(C=C)C(C)Cl
Product: C=C/C(C#N)=C/C.C=CCl
Barrier: 57.7 ± 0.7 kcal/mol
Reaction energy: +16.2 ± 0.7 kcal/mol

Reactant: C=CC(C#N)(C=C)C(C)Cl
Product: C=CC(=C=N)C=C.C=CCl
Barrier: 65.2 ± 0.7 kcal/mol
Reaction energy: +47.2 ± 0.7 kcal/mol

Reactant: C=CC(C#N)(C=C)C(C)Cl
Product: C#C.C/C=C(\C#N)C(C)Cl
Barrier: 67.8 ± 0.7 kcal/mol
Reaction energy: +31.5 ± 0.7 kcal/mol

Reactant: C=CC(C#N)(C=C)C(C)Cl
Product: C=C[C@]1(C#N)CCC[C@H]1Cl
Barrier: 107.0 ± 0.7 kcal/mol
Reaction energy: -17.8 ± 0.7 kcal/mol

Reactant: CC(C)(C)/[O+]=C(\Cl)CCl
Product: CC(C)C/[O+]=C(\Cl)CCl
Barrier: 23.4 ± 0.6 kcal/mol
Reaction energy: +6.3 ± 0.6 kcal/mol

Reactant: CC(C)(C)/[O+]=C(\Cl)CCl
Product: CC(C)(C)[OH+]/C(Cl)=C/Cl
Barrier: 68.5 ± 0.6 kcal/mol
Reaction energy: +20.1 ± 0.6 kcal/mol

Reactant: CC(C)(C)/[O+]=C(\Cl)CCl
Product: C[O+]1C(C)(C)C1(Cl)CCl
Barrier: 113.6 ± 2.1 kcal/mol
Reaction energy: +22.2 ± 0.6 kcal/mol